Computed barriers for different R in [R]CC(=O)OC(C)C (loss of acetaldehyde) (gas phase, electronic energies; closed-shell steps only; lowest routes found; from a machine-learned potential, ±0.3 kcal/mol)

R = hydroxy: CC(C)OC(=O)CO → CC(=O)CO.CC=O

barrier, kcal/mol
COCC(=O)OC(C)C → CC=O.COCC(C)=O: 93.0
CC(C)OC(=O)CO → CC(=O)CO.CC=O: 93.1
CC(C)OC(=O)CN → CC(=O)CN.CC=O: 93.1
CCC(=O)OC(C)C → CC=O.CCC(C)=O: 93.2
CC(=O)OC(C)C → CC(C)=O.CC=O: 93.3
CC(=O)CCC(=O)OC(C)C → CC(=O)CCC(C)=O.CC=O: 95.2